Computed reactant, transition state and product (gas phase, no zero-point energy; ±0.5 kcal/mol)

C=C[O-].ClCCCl → C=COCCCl.[Cl-] (substitution at carbon)

Start (Å)
C -1.51 0.58 -0.52
Cl -3.21 0.29 -1.04
C -0.67 1.18 -1.61
Cl -1.19 2.86 -2.01
H -1.56 1.23 0.35
H -1.06 -0.36 -0.24
H -0.75 0.61 -2.53
H 0.35 1.21 -1.26
C 1.41 -1.34 2.10
C 1.73 -1.10 0.79
O 1.22 -0.26 -0.03
H 0.64 -0.77 2.60
H 1.95 -2.09 2.65
H 2.56 -1.73 0.40

Saddle point (Å), 13.3 kcal/mol above the start
C -0.85 -0.08 -0.29
Cl -2.42 -0.07 -1.85
C -1.71 -0.37 0.90
Cl -2.55 1.10 1.50
H -0.57 0.92 -0.54
H -0.36 -0.90 -0.77
H -1.09 -0.72 1.71
H -2.49 -1.08 0.64
C 2.20 0.28 -0.99
C 1.93 0.21 0.34
O 0.80 -0.02 0.94
H 1.44 0.14 -1.76
H 3.21 0.49 -1.31
H 2.78 0.38 1.01

Product (Å), -23.4 kcal/mol from the start
C -0.44 0.01 0.08
Cl -2.39 -1.47 -2.14
C -1.63 -0.31 0.93
Cl -2.09 1.07 1.99
H -0.61 0.91 -0.50
H -0.31 -0.82 -0.61
H -1.42 -1.14 1.60
H -2.46 -0.54 0.28
C 2.06 0.46 -1.06
C 1.86 0.41 0.27
O 0.71 0.18 0.92
H 1.28 0.30 -1.78
H 3.06 0.65 -1.41
H 2.67 0.56 0.96

Bond lengths, start to saddle to product (Å; atoms in order): C1–Cl2 1.80, 2.21, 3.30; C1–O11 2.89, 2.06, 1.43


S=C(Cl)SC1CN1 → N=CCSC(=S)Cl

Start (Å)
S 2.29 0.20 -1.35
C 0.88 0.75 -1.91
Cl 0.76 1.73 -3.35
S -0.70 0.51 -1.27
C -0.35 -0.50 0.15
C -0.04 0.12 1.45
N -1.39 -0.40 1.16
H 0.08 -1.47 -0.09
H 0.59 -0.44 2.12
H 0.02 1.19 1.52
H -1.53 -1.30 1.60

Saddle point (Å), 38.0 kcal/mol above the start
S 1.99 0.41 -0.82
C 0.66 0.80 -1.72
Cl 0.77 2.02 -2.95
S -0.88 0.18 -1.45
C -0.54 -0.62 0.26
C 0.57 0.05 0.92
N -1.42 -0.24 1.26
H -0.37 -1.68 0.04
H 1.16 -0.54 1.60
H 0.43 1.09 1.16
H -1.76 -1.08 1.74

Product (Å), -16.4 kcal/mol from the start
S 1.54 0.68 -0.63
C 0.38 0.88 -1.89
Cl 1.23 1.05 -3.40
S -1.23 0.91 -1.78
C -0.25 -0.84 0.85
C 0.49 0.48 0.81
N -1.03 -1.07 1.81
H -0.04 -1.53 0.03
H 1.17 0.54 1.66
H -0.21 1.31 0.87
H -1.45 -2.00 1.72

Bond lengths, start to saddle to product (Å; atoms in order): S4–C5 1.78, 1.92, 3.31; C6–N7 1.47, 2.05, 2.39; S1–C6 3.65, 2.27, 1.80


C[N+](C)=CCOC(F)(F)F → CN(C)C(F)C[O+]=C(F)F ([1,4] shift of a group)

Start (Å)
C 0.22 0.53 -0.10
C 0.83 -0.18 1.08
N -1.03 0.59 -0.36
C -2.06 -0.04 0.47
C -1.53 1.31 -1.54
O 2.24 -0.19 0.94
C 2.71 -1.24 0.20
F 3.99 -1.09 0.06
F 2.44 -2.40 0.78
F 2.12 -1.26 -1.01
H 0.90 1.04 -0.78
H 0.43 -1.19 1.19
H 0.62 0.39 1.99
H -1.63 -0.52 1.33
H -2.59 -0.77 -0.14
H -2.76 0.73 0.79
H -0.70 1.75 -2.07
H -2.22 2.07 -1.20
H -2.05 0.60 -2.18

Saddle point (Å), 47.0 kcal/mol above the start
C 0.42 0.51 -0.14
C 0.94 0.21 1.25
N -0.93 0.62 -0.25
C -1.80 -0.47 0.20
C -1.43 1.28 -1.46
O 2.34 -0.22 1.04
C 2.49 -1.32 0.47
F 3.53 -1.54 -0.18
F 1.78 -2.34 0.70
F 1.02 -0.64 -0.94
H 0.93 1.36 -0.58
H 0.41 -0.59 1.77
H 1.02 1.09 1.87
H -1.49 -0.85 1.17
H -1.82 -1.28 -0.52
H -2.80 -0.07 0.31
H -0.77 2.11 -1.72
H -2.42 1.67 -1.25
H -1.48 0.58 -2.29

Product (Å), 46.4 kcal/mol from the start
C 0.39 0.46 -0.24
C 0.95 0.16 1.13
N -0.97 0.67 -0.21
C -1.82 -0.44 0.20
C -1.50 1.37 -1.38
O 2.39 -0.23 0.91
C 2.67 -1.39 0.58
F 3.81 -1.66 0.15
F 1.89 -2.37 0.70
F 0.81 -0.68 -1.03
H 0.90 1.31 -0.69
H 0.47 -0.66 1.65
H 1.04 1.04 1.76
H -1.51 -0.85 1.16
H -1.83 -1.24 -0.54
H -2.83 -0.06 0.32
H -0.86 2.22 -1.63
H -2.49 1.74 -1.14
H -1.57 0.71 -2.25

Changing bonds at start, saddle and product (Å; atoms numbered as listed): C7–F10 1.34, 2.15, 2.56; C1–F10 2.76, 1.53, 1.44